Calculated reactions, lowest barriers found (electronic energies, gas phase; products apart)

reaction, barrier, reaction energy (kcal/mol)
NC1CCC=C1C(F)(F)F -> FC(F)(F)C1=CCC=C1.N | 50 ± 1 | 11 ± 1
NC1CCC=C1C(F)(F)F -> N=CCC/C=C/C(F)(F)F | 81 ± 1 | 13 ± 1
NC1CCC=C1C(F)(F)F -> F.NC1CC=CC1=C(F)F | 84 ± 1 | 26 ± 1
CC(=O)NC1=CCCC1 -> C/C(O)=N\C1=CCCC1 | 45 ± 1 | 11 ± 1
CC(=O)NC1=CCCC1 -> C=C(O)NC1=CCCC1 | 67 ± 1 | 25 ± 1
CC(=O)NC1=CCCC1 -> CC(=O)N=C1CCCC1 | 75 ± 1 | 4 ± 1
CC(=O)NC1=CCCC1 -> C=C=O.N=C1CCCC1 | 78 ± 1 | 37 ± 1
CC(=O)NC1=CCCC1 -> C.O=C=NC1=CCCC1 | 85 ± 1 | 15 ± 1
CC(=O)NC1=CCCC1 -> CCCC=C=NC(C)=O | 98 ± 1 | 32 ± 1
CC=C=C(C)CC(=O)CF -> C/C=C/[C@]1(C)CC(=O)[C@@H]1F | 52 ± 2 | -9 ± 1
CC=C=C(C)CC(=O)CF -> C/C=C1\OC(CF)=CC1C | 66 ± 1 | -15 ± 1
CC=C=C(C)CC(=O)CF -> CC=C=C(C)C/C(O)=C\F | 70 ± 1 | 11 ± 1